Loss of water, calculated (gas phase, electronic energies; products apart; closed-shell steps only; ±0.03 eV)

(barrier, reaction energy; eV)
- CONC(N)(O)O → CO/N=C(/N)O.O: 1.94, 0.12
- NC(O)(C=O)NO → N/C(C=O)=N/O.O: 2.13, 0.17
- N[C@@]1(O)OCC[C@](O)(F)O1 → N=C1OCCC(O)(F)O1.O: 2.50, 0.77
- C=C1[C@@H](N)[C@@H]1CN(C)O → C=NC[C@@H]1C(=C)[C@H]1N.O: 2.64, -0.88
- CS[C@@H](O)[C@@H](O)C=O → CS/C=C(\O)C=O.O: 2.87, 0.39
- CC(C)CC(CN)CO → C=C(CN)CC(C)C.O: 3.27, 0.51